Calculated reactions, lowest barriers found (electronic energies, gas phase; products apart; from a machine-learned potential)

Reactant: C=C(C)C(=C=N)CCl
Product: CC1=C(CCl)C(=N)C1
Barrier: 1.34 ± 0.02 eV
Reaction energy: -0.14 ± 0.02 eV

Reactant: C=C(C)C(=C=N)CCl
Product: C=C(C)C(=C)C#N.Cl
Barrier: 1.52 ± 0.03 eV
Reaction energy: -0.38 ± 0.02 eV

Reactant: C=C(C)C(=C=N)CCl
Product: C=C(C)C(=C)C(=N)Cl
Barrier: 1.65 ± 0.02 eV
Reaction energy: -0.41 ± 0.02 eV

Reactant: C=C(C)C(=C=N)CCl
Product: CC(C)=C(C#N)CCl
Barrier: 1.72 ± 0.02 eV
Reaction energy: -1.10 ± 0.02 eV

Reactant: C=C(C)C(=C=N)CCl
Product: CC(C)=C1C(=N)C1Cl
Barrier: 2.89 ± 0.02 eV
Reaction energy: +0.94 ± 0.02 eV

Reactant: C=C(C)C(=C=N)CCl
Product: C=C=C.NC#CCCl
Barrier: 3.49 ± 0.02 eV
Reaction energy: +2.38 ± 0.02 eV


Reactant: C=NN(C)C(O)OC(=C)C
Product: C=NN(C)C=O.CC(C)=O
Barrier: 1.10 ± 0.03 eV
Reaction energy: -0.64 ± 0.03 eV

Reactant: C=NN(C)C(O)OC(=C)C
Product: C/N=N\C.C=C(C)OC=O
Barrier: 2.38 ± 0.03 eV
Reaction energy: +0.60 ± 0.03 eV

Reactant: C=NN(C)C(O)OC(=C)C
Product: C=N.C=NC(O)OC(=C)C
Barrier: 2.93 ± 0.09 eV
Reaction energy: +0.34 ± 0.03 eV

Reactant: C=NN(C)C(O)OC(=C)C
Product: [CH]NN(C)C(O)OC(=C)C
Barrier: 3.68 ± 0.03 eV
Reaction energy: +1.79 ± 0.03 eV